Easiest reactions found, calculated (gas phase, electronic energies; reactants and products apart; closed-shell steps only)

Reactant: CC1(O)C(O)=C1CN
Product: C/C(O)=C(/[C]O)CN
Reaction energy: -0.17 ± 0.02 eV
Barrier: 1.11 ± 0.02 eV

Reactant: CC1(O)C(O)=C1CN
Product: CC1=C(CN)C1=O.O
Reaction energy: -0.25 ± 0.02 eV
Barrier: 1.76 ± 0.02 eV

Reactant: CC1(O)C(O)=C1CN
Product: CC(O)C(=C=O)CN
Reaction energy: -1.57 ± 0.02 eV
Barrier: 2.61 ± 0.03 eV

Reactant: N#Cc1ccc(N)cc1.O=CO
Product: N=C(OC=O)c1ccc(N)cc1
Reaction energy: -0.04 ± 0.04 eV
Barrier: 0.99 ± 0.04 eV

Reactant: N#Cc1ccc(N)cc1.O=CO
Product: N#CC1C=CC(=N)C=C1.O=CO
Reaction energy: +1.39 ± 0.04 eV
Barrier: 1.95 ± 0.04 eV

Reactant: N#Cc1ccc(N)cc1.O=CO
Product: N#C[C@@]12C=C[C@@](N)(C=C1)[C@H](O)O2
Reaction energy: +2.01 ± 0.04 eV
Barrier: 2.63 ± 0.04 eV

Reactant: N#Cc1ccc(N)cc1.O=CO
Product: N#CC1=CCC(N)=CC1C(=O)O
Reaction energy: +0.33 ± 0.04 eV
Barrier: 2.66 ± 0.04 eV

Reactant: N#Cc1ccncc1.NO
Product: N=C(NO)c1ccncc1
Reaction energy: -0.58 ± 0.03 eV
Barrier: 2.15 ± 0.03 eV

Reactant: N#Cc1ccncc1.NO
Product: N=C(ON)c1ccncc1
Reaction energy: -0.52 ± 0.03 eV
Barrier: 2.26 ± 0.03 eV

Reactant: N#Cc1ccncc1.NO
Product: N#C[C@H]1C=CN=C[C@@H]1NO
Reaction energy: +0.55 ± 0.03 eV
Barrier: 2.70 ± 0.03 eV

Reactant: N#Cc1ccncc1.NO
Product: N=C=C1C=CN=CC1ON
Reaction energy: +1.62 ± 0.03 eV
Barrier: 3.39 ± 0.04 eV

Reactant: C=C(C)/C(=C/S)NC
Product: C=C(C)/C(C[S-])=[NH+]\C
Reaction energy: +0.53 ± 0.02 eV
Barrier: 1.63 ± 0.02 eV

Reactant: C=C(C)/C(=C/S)NC
Product: C=C(C)/C(=C/[SH2+])[N-]C
Reaction energy: +2.11 ± 0.02 eV
Barrier: 2.15 ± 0.02 eV

Reactant: C=C(C)/C(=C/S)NC
Product: C=C1CC1(CS)NC
Reaction energy: +1.10 ± 0.02 eV
Barrier: 2.82 ± 0.03 eV

Reactant: C=C(C)/C(=C/S)NC
Product: C.C=C(C)C(=N)C=S
Reaction energy: +0.49 ± 0.02 eV
Barrier: 2.98 ± 0.09 eV

Reactant: O=C[C@]1(F)C2=C[C@@H]21
Product: O=CC(F)=C1C=C1
Reaction energy: -0.92 ± 0.02 eV
Barrier: 1.71 ± 0.02 eV

Reactant: N=C1N[C@H]2C[C@@H]12.NC(=S)SCCl
Product: N#CNC1CC1.N=C(S)SCCl
Reaction energy: -0.07 ± 0.04 eV
Barrier: 2.16 ± 0.04 eV

Reactant: N=C1N[C@H]2C[C@@H]12.NC(=S)SCCl
Product: N=C(S)SCCl.N=C=NC1CC1
Reaction energy: +0.11 ± 0.04 eV
Barrier: 2.62 ± 0.04 eV

Reactant: CS(=O)(=O)C#N.Oc1ccccc1
Product: CS(=O)(O)(C#N)Oc1ccccc1
Reaction energy: +1.95 ± 0.04 eV
Barrier: 2.01 ± 0.04 eV

Reactant: CS(=O)(=O)C#N.Oc1ccccc1
Product: CS(=O)(=O)C(=N)Oc1ccccc1
Reaction energy: -0.70 ± 0.04 eV
Barrier: 2.14 ± 0.04 eV

Reactant: CS(=O)(=O)C#N.Oc1ccccc1
Product: C=S(=O)(C#N)OC1C=C(O)C=CC1
Reaction energy: +2.57 ± 0.04 eV
Barrier: 3.00 ± 0.04 eV

Reactant: CS(=O)(=O)C#N.Oc1ccccc1
Product: C=S(=O)(C#N)OC1C=CC(O)=CC1
Reaction energy: +2.68 ± 0.04 eV
Barrier: 3.28 ± 0.04 eV

Reactant: BC.N#CB(O)O
Product: CB/N=C\B(O)O
Reaction energy: -1.33 ± 0.02 eV
Barrier: 0.56 ± 0.02 eV

Reactant: N/C(F)=C/[SiH3].NSCCC=O
Product: N=C(F)[C@H]([SiH3])[C@@H](O)CCSN
Reaction energy: -0.94 ± 0.03 eV
Barrier: 0.71 ± 0.03 eV

Reactant: N/C(F)=C/[SiH3].NSCCC=O
Product: NSCCC(O)N/C(F)=C/[SiH3]
Reaction energy: -0.66 ± 0.03 eV
Barrier: 1.56 ± 0.03 eV

Reactant: N/C(F)=C/[SiH3].NSCCC=O
Product: NSCCCOC(N)(F)C=[SiH2]
Reaction energy: +0.38 ± 0.03 eV
Barrier: 1.65 ± 0.03 eV

Reactant: N#CC(F)(F)F.c1c[nH]cn1
Product: FC(F)(F)C1=N[C@H]2C=N[C@@H]1N2
Reaction energy: +0.60 ± 0.03 eV
Barrier: 1.24 ± 0.03 eV

Reactant: N#CC(F)(F)F.c1c[nH]cn1
Product: N=C(C1C=NC=N1)C(F)(F)F
Reaction energy: -0.03 ± 0.03 eV
Barrier: 1.98 ± 0.03 eV

Reactant: N#CC(F)(F)F.c1c[nH]cn1
Product: N=C(n1ccnc1)C(F)(F)F
Reaction energy: -0.69 ± 0.03 eV
Barrier: 2.23 ± 0.03 eV

Reactant: C/C=N/CO.CC1=COC1F
Product: C[C@H](/N=C\O)[C@]1(C)CO[C@H]1F
Reaction energy: -1.77 ± 0.03 eV
Barrier: 1.21 ± 0.03 eV

Reactant: C/C=N/CO.CC1=COC1F
Product: CC(=C/OCF)/C(C)=N\CO
Reaction energy: -1.44 ± 0.03 eV
Barrier: 3.75 ± 0.09 eV

Reactant: C=C(C)C(Cl)(CCS)O[SiH2]N
Product: CC1(C)SCCC1(Cl)O[SiH2]N
Reaction energy: -0.90 ± 0.03 eV
Barrier: 2.02 ± 0.03 eV

Reactant: C=C(C)C(Cl)(CCS)O[SiH2]N
Product: C[C@H]1CSCC[C@]1(Cl)O[SiH2]N
Reaction energy: -1.03 ± 0.03 eV
Barrier: 2.61 ± 0.03 eV

Reactant: C=C(C)C(Cl)(CCS)O[SiH2]N
Product: C[C@H]1C[Si@@H](N)O[C@@]1(Cl)CCS
Reaction energy: -1.28 ± 0.03 eV
Barrier: 2.79 ± 0.03 eV

Reactant: C=C(C)C(Cl)(CCS)O[SiH2]N
Product: C=CC(Cl)(O[SiH2]N)C(=C)C.S
Reaction energy: +0.93 ± 0.03 eV
Barrier: 3.22 ± 0.04 eV

Reactant: C=C(C)C(Cl)(CCS)O[SiH2]N
Product: C=C(C)C(C)(Cl)O[SiH2]N.C=S
Reaction energy: +1.08 ± 0.03 eV
Barrier: 3.69 ± 0.03 eV

Reactant: C=C(C)C(Cl)(CCS)O[SiH2]N
Product: C=C(C)C(Cl)CCS.N[SiH]=O
Reaction energy: +0.74 ± 0.03 eV
Barrier: 3.72 ± 0.03 eV